Computed reactions and their energies (electronic energies, gas phase; products apart; ±2 kJ/mol)

Reactant: O=C(Br)[C@@]12C[C@@H]1S2
Product: C=CC(=S)C(=O)Br
Reaction energy: -88 kJ/mol

Reactant: O=C(Br)[C@@]12C[C@@H]1S2
Product: C=C(C=S)C(=O)Br
Reaction energy: -94 kJ/mol

* * *

Reactant: C=C(CC(C)S)N=N
Product: C=C1CC(C)SN1N
Reaction energy: -7 kJ/mol

Reactant: C=C(CC(C)S)N=N
Product: CC(S)CC1=NNC1
Reaction energy: +28 kJ/mol

Reactant: C=C(CC(C)S)N=N
Product: C=C(C)N=N.CC=S
Reaction energy: +104 kJ/mol

Reactant: C=C(CC(C)S)N=N
Product: CC1=NNSC(C)C1
Reaction energy: -64 kJ/mol

Reactant: C=C(CC(C)S)N=N
Product: C=CCC(=C)N=N.S
Reaction energy: +93 kJ/mol

* * *

Reactant: C[C@@](NS)(OCN)[C@H]1CS1
Product: C=N.C[C@](O)(NS)[C@H]1CS1
Reaction energy: +40 kJ/mol

Reactant: C[C@@](NS)(OCN)[C@H]1CS1
Product: C/C(=N\S)C1CS1.NCO
Reaction energy: +23 kJ/mol